Loss of formaldehyde, calculated (gas phase, no zero-point energy; products apart, ions in contact; closed-shell steps only)

(barrier, reaction energy; kcal/mol)
- NOB(O)C#COCO → C=O.NOB(O)C=C=O: 24.8 ± 0.7, -15.2 ± 0.6
- C=C(OCF)C(C)OC → C/C=C(/C)OCF.C=O: 51.4 ± 0.6, 10.6 ± 0.6
- C/C=C(\CF)C(Br)(CO)OC → C=O.CC/C(CF)=C(/Br)OC: 52.2 ± 0.8, 22.1 ± 0.8
- CC/C(COC)=C(\C)OCN → C=C(CC)C(C)OCN.C=O: 54.3 ± 0.8, 12.6 ± 0.8
- COCO[S+](C)CC(=O)O → C=O.COC(=[OH+])CS(C)=O: 73.0 ± 0.8, 25.4 ± 0.7
- CCC(C)(S)CCOC → C=O.CCC(C)(S)CC: 88.4 ± 2.1, 8.2 ± 0.6